Calculated reactions (gas phase, electronic energies; reactants and products apart; closed-shell steps only; from a machine-learned potential)

C/C(=C/C#[CH:2])[O-:1]>>Cc1c[c-][cH:2][o:1]1
formed O1–C2
Ea = 114 ± 1 kJ/mol, reaction energy 67 ± 1 kJ/mol

CO[C@H](C)[C:2]([C@H](C)[NH2:3])=[CH2:1]>>CO[C@H](C)[C@@:2]1([CH3:1])[C@H](C)[NH:3]1
broken N3–H4; formed C1–H4, C2–N3
Ea = 307 ± 3 kJ/mol, reaction energy 25 ± 3 kJ/mol

C=C([C@@H](C)OC)[C@H:1]([CH3:2])[NH2:3]>>C=C(C(C)OC)[CH:1]=[CH2:2].[NH3:3]
broken C1–N3, C2–H4; formed N3–H4
Ea = 310 ± 3 kJ/mol, reaction energy 55 ± 3 kJ/mol

C=[C:1]([C@@H](C)OC)[C@H:2](C)[NH2:3]>>C=[CH:1]C(C)OC.C[CH:2]=[NH:3]
broken C1–C2, N3–H4; formed C1–H4
Ea = 338 ± 9 kJ/mol, reaction energy 80 ± 3 kJ/mol

C/C=C/[C:1](C[NH2:3])=[S:2]>>C/C=C/[C:1]1([SH:2])C[NH:3]1
broken N3–H4; formed C1–N3, S2–H4
Ea = 195 ± 2 kJ/mol, reaction energy 71 ± 2 kJ/mol

NCC(/C=C/[CH3:1])=[S:2]>>NC/C(=C/C=[CH2:1])[SH:2]
broken C1–H3; formed S2–H3
Ea = 213 ± 2 kJ/mol, reaction energy 15 ± 2 kJ/mol

C/C=[CH:1]/C(CN)=[S:2]>>CC=[C:1]=C(CN)[SH:2]
broken C1–H3; formed S2–H3
Ea = 264 ± 2 kJ/mol, reaction energy 69 ± 2 kJ/mol

C/[CH:1]=C/[C:2](=S)[CH2:3][NH2:4]>>C[CH2:1]C=[C:2]=S.[CH2:3]=[NH:4]
broken C2–C3, N4–H5; formed C1–H5
Ea = 266 ± 2 kJ/mol, reaction energy 125 ± 2 kJ/mol

NCC(/C=C/[CH3:1])=[S:2]>>NC/C(=C\C=[CH2:1])[SH:2]
broken C1–H3; formed S2–H3
Ea = 270 ± 2 kJ/mol, reaction energy 22 ± 2 kJ/mol

C/C=C/[C:1](=S)[CH2:2][NH2:3]>>C/C=C/[CH:1]=S.[CH2:2]=[NH:3]
broken C1–C2, N3–H4; formed C1–H4
Ea = 312 ± 9 kJ/mol, reaction energy 97 ± 2 kJ/mol

C=C(CC(=O)[OH:2])[O-:1]>>C=C(CC(=O)[O-:2])[OH:1]
broken O2–H3; formed O1–H3
Ea = 10 ± 1 kJ/mol, reaction energy -56 ± 1 kJ/mol

O=C(CC([O-])=[CH2:1])[OH:2]>>O=C(CC(=O)[O-:2])[CH3:1]
broken O2–H3; formed C1–H3
Ea = 12 ± 1 kJ/mol, reaction energy -66 ± 1 kJ/mol

O=[C:2](O)CC([O-])=[CH2:1]>>O=C1C[C:2]([O-])(O)[CH2:1]1
formed C1–C2
Ea = 149 ± 1 kJ/mol, reaction energy 126 ± 1 kJ/mol

C=C([O-:1])[CH2:2]C(=O)O>>C=C([OH:1])/[CH:2]=C(/[O-])O
broken C2–H3; formed O1–H3
Ea = 184 ± 1 kJ/mol, reaction energy 35 ± 1 kJ/mol

C=C([O-:1])[CH2:2]C(=O)O>>C=C([OH:1])/[CH:2]=C(\[O-])O
broken C2–H3; formed O1–H3
Ea = 185 ± 1 kJ/mol, reaction energy 10 ± 1 kJ/mol

C=C([O-:1])[CH2:2][C:3](=O)O>>C=C([O:1][C:3](=O)O)[CH2-:2]
broken C2–C3; formed O1–C3
Ea = 209 ± 1 kJ/mol, reaction energy 171 ± 1 kJ/mol

O[C@:3]1([NH2:4])[C@H]2CCC(=[CH2:1])[N:2]21>>O[C:3](C1CCC([CH3:1])=[N:2]1)=[NH:4]
broken N2–C3, N4–H5; formed C1–H5
Ea = 102 ± 3 kJ/mol, reaction energy -146 ± 3 kJ/mol

C=C1CC[C@H:1]2N1[C@:2]2(N)[OH:3]>>C=C1CC[CH2:1]N1[C:2](N)=[O:3]
broken C1–C2, O3–H4; formed C1–H4
Ea = 173 ± 3 kJ/mol, reaction energy -177 ± 3 kJ/mol

N[C:1]1(O)C2=C(CN[SiH2]2)[CH2:2]1>>N/[C:1](O)=C1/[SiH2]NCC1=[CH2:2]
broken C1–C2
Ea = 123 ± 3 kJ/mol, reaction energy -79 ± 3 kJ/mol

N[C:1]1(O)C2=C(CN[SiH2]2)[CH2:2]1>>N/[C:1](O)=C1\[SiH2]NCC1=[CH2:2]
broken C1–C2
Ea = 123 ± 3 kJ/mol, reaction energy -83 ± 3 kJ/mol

N[C:1]1([OH:2])CC2=[C:3]1[SiH2]NC2>>N[C:1](CC1=[CH:3][SiH2]NC1)=[O:2]
broken C1–C3, O2–H4; formed C3–H4
Ea = 168 ± 3 kJ/mol, reaction energy -165 ± 3 kJ/mol

C1N[SiH2]C2=C1C[C:2]2([NH2:1])[OH:3]>>C1N[SiH2]C2=C1C[C:2]2=[O:3].[NH3:1]
broken N1–C2, O3–H4; formed N1–H4
Ea = 171 ± 3 kJ/mol, reaction energy 16 ± 3 kJ/mol

C/N=C/[C:1](P)([NH2:2])/[C:3](Cl)=C(/C)Cl>>C/C(Cl)=[CH:3]\Cl.C/N=C/[C:1](P)=[NH:2]
broken C1–C3, N2–H4; formed C3–H4
Ea = 271 ± 3 kJ/mol, reaction energy 57 ± 3 kJ/mol

C/N=C/C(N)(P)/C(Cl)=[C:1](/[CH3:2])[Cl:3]>>C/N=C/C(N)(P)C(Cl)=[C:1]=[CH2:2].[ClH:3]
broken C1–Cl3, C2–H4; formed Cl3–H4
Ea = 303 ± 3 kJ/mol, reaction energy 116 ± 3 kJ/mol

CP1SC1[C:3]#[N:4].OC1C(C=[CH2:1])=[CH:2]1>>CP1S[C@@H]1[C:3]1=[N:4][C@@H:2]2C(=C[CH2:1]1)[C@H]2O
formed C1–C3, C2–N4
Ea = 131 ± 4 kJ/mol, reaction energy -92 ± 4 kJ/mol

C=C[C:1]1=C[CH:2]1O.CP1SC1[C:3]#[N:4]>>C=C[C@@:1]1([C:3]([C@@H]2SP2C)=[NH:4])C=[C:2]1O
broken C2–H5; formed C1–C3, H5–N4
Ea = 187 ± 4 kJ/mol, reaction energy -35 ± 4 kJ/mol